Calculated reaction path (electronic energies, gas phase; ±3 kJ/mol)

NNCOC#CC(N)=O → C=NN.NC(=O)C=C=O

Start (Å)
N -0.57 1.21 2.29
N -1.02 -0.05 1.80
C -0.10 -1.11 1.86
O 1.19 -0.84 1.17
C 1.04 -0.56 -0.09
C 0.89 -0.27 -1.25
C 0.84 0.01 -2.68
N -0.27 0.69 -3.07
O 1.71 -0.35 -3.45
H 0.42 1.32 2.11
H -0.71 1.22 3.28
H -1.39 0.08 0.87
H -0.53 -2.00 1.41
H 0.23 -1.29 2.88
H -0.29 1.02 -4.02
H -0.83 1.16 -2.38

Saddle point (Å), 57 kJ/mol above the start
N -0.68 1.11 1.81
N -0.94 -0.20 1.39
C -0.55 -1.25 2.02
O 1.55 -1.39 1.09
C 1.28 -0.79 0.07
C 0.74 -0.07 -0.82
C 0.84 0.24 -2.23
N -0.24 0.95 -2.74
O 1.74 -0.11 -2.97
H 0.02 1.46 1.15
H -0.25 1.07 2.72
H -1.14 -0.26 0.39
H -0.80 -2.21 1.60
H -0.10 -1.16 2.99
H -0.09 1.34 -3.65
H -0.77 1.50 -2.09

Product (Å), -132 kJ/mol from the start
N -1.11 1.70 1.37
N -1.43 0.48 0.82
C -2.23 -0.27 1.47
O 3.85 -1.72 0.11
C 2.81 -1.27 -0.10
C 1.61 -0.76 -0.32
C 1.31 -0.31 -1.69
N 0.06 0.20 -1.85
O 2.12 -0.39 -2.60
H -0.21 2.01 1.02
H -1.13 1.71 2.38
H 0.90 -0.73 0.49
H -2.52 -1.20 1.01
H -2.62 0.00 2.45
H -0.20 0.53 -2.75
H -0.58 0.26 -1.07

Bond lengths, start to saddle to product (Å; atoms in order): N2–H12 1.01, 1.02, 2.65; C3–O4 1.49, 2.30, 6.39; C6–H12 3.14, 2.24, 1.08


C/[NH+]=C/C(=O)[S-] → C/N=C/C(=O)S ([1,4] hydrogen shift)

Start (Å)
C 1.67 -0.00 -0.50
N 0.35 0.27 0.03
C -0.69 -0.46 -0.04
O -2.92 -0.75 0.46
C -1.99 0.03 0.59
S -1.86 1.55 1.34
H 1.67 -0.96 -1.01
H 1.94 0.79 -1.19
H 2.38 -0.02 0.32
H 0.10 1.15 0.56
H -0.67 -1.41 -0.55

Saddle point (Å), 8 kJ/mol above the start
C 1.08 -1.30 0.52
N 0.14 -0.43 -0.14
C -0.25 0.71 0.26
O -1.64 2.52 -0.28
C -1.26 1.42 -0.64
S -1.64 0.47 -2.02
H 1.45 -0.85 1.44
H 1.91 -1.49 -0.15
H 0.59 -2.24 0.74
H -0.52 -0.52 -1.19
H 0.10 1.19 1.18

Product (Å), -48 kJ/mol from the start
C 1.18 -1.19 0.77
N 0.22 -0.57 -0.13
C -0.22 0.57 0.18
O -1.61 2.39 -0.33
C -1.22 1.30 -0.67
S -1.76 0.52 -2.16
H 1.42 -0.57 1.64
H 2.09 -1.39 0.21
H 0.78 -2.14 1.10
H -1.01 -0.57 -1.96
H 0.07 1.12 1.08

Changing bonds at start, saddle and product (Å; atoms numbered as listed): N2–H10 1.06, 1.24, 2.20; S6–H10 2.14, 1.71, 1.34


C=CC(S)(C(=C)C)C(=O)F → C=CC1(C(=C)C)SC1=O.F (loss of hydrogen fluoride)

Start (Å)
C 2.28 0.19 -0.07
C 1.31 1.10 -0.09
C -0.17 0.79 0.07
S -0.99 1.78 -1.25
C -0.48 -0.69 -0.02
C -0.73 -1.40 1.08
C -0.42 -1.32 -1.38
C -0.63 1.40 1.38
O 0.02 1.94 2.21
F -1.97 1.28 1.54
H 3.31 0.49 -0.17
H 2.07 -0.86 0.06
H 1.55 2.15 -0.19
H -2.24 1.44 -0.92
H -0.77 -0.96 2.07
H -0.90 -2.46 1.02
H 0.50 -1.06 -1.89
H -1.24 -0.98 -2.00
H -0.47 -2.41 -1.28

Saddle point (Å), 172 kJ/mol above the start
C 2.35 0.15 -0.04
C 1.40 1.07 -0.13
C -0.09 0.77 -0.01
S -1.05 1.80 -1.19
C -0.41 -0.71 -0.05
C -0.71 -1.39 1.06
C -0.37 -1.34 -1.41
C -0.52 1.42 1.24
O -0.34 2.01 2.19
F -2.42 1.25 1.03
H 3.39 0.43 -0.16
H 2.13 -0.89 0.16
H 1.63 2.11 -0.33
H -2.21 1.54 -0.03
H -0.77 -0.92 2.03
H -0.93 -2.44 1.02
H 0.57 -1.13 -1.91
H -1.16 -0.94 -2.03
H -0.48 -2.42 -1.32

Product (Å), 60 kJ/mol from the start
C 2.57 0.07 -0.36
C 1.67 1.04 -0.29
C 0.27 0.82 0.14
S -0.98 2.09 -0.62
C -0.26 -0.57 0.24
C -0.53 -1.09 1.44
C -0.48 -1.30 -1.05
C -0.34 1.83 1.01
O -0.41 2.26 2.11
F -3.57 0.14 -0.47
H 3.59 0.29 -0.65
H 2.32 -0.95 -0.12
H 1.93 2.07 -0.52
H -2.88 0.76 -0.42
H -0.38 -0.52 2.34
H -0.91 -2.09 1.54
H 0.44 -1.35 -1.64
H -1.23 -0.79 -1.65
H -0.82 -2.32 -0.86

Bond lengths, start to saddle to product (Å; atoms in order): S4–H14 1.34, 1.66, 2.33; C8–F10 1.35, 1.92, 3.94; S4–C8 2.69, 2.51, 1.77; F10–H14 2.48, 1.12, 0.93